[1,5] shift of a group, calculated barrier (gas phase, no zero-point energy; closed-shell steps only)

barrier in kcal/mol
C=C(P)/C=N/C[SiH3]>>C=N/C=C(/P)C[SiH3]  66.1 ± 0.5
C[C@H](N)C(C)(C)[C@@H]1CO1>>C[C@@H]1[NH2+]C[C@H]([O-])C1(C)C  38.3 ± 0.6
CC1BC(F)=CN=C1O>>CC1(F)BC=C(O)N=C1  33.2 ± 0.7
O=C(F)/N=C1/C=NCC2C=C12>>O=C=NC1=C2[C@H](F)[C@H]2CN=C1  66.9 ± 0.8
CC/C(=C/OC)C(=N)NC>>CCC(C=O)=C(NC)NC  59.4 ± 0.8
C#C/C=C/C(C)N>>C/C=C/C=C=CN  88.0 ± 0.5
C/N=C(C)\C=C/C=N>>CN=C=C/C=C\NC  77.0 ± 0.6
C/C(N=O)=N/C(F)(CO)CF>>CC(/N=C(\F)CF)=N/OCO  47.9 ± 2.1
C=CC1(Cl)N=C1N=S>>C=CC1=NC/1=N/SCl  30.6 ± 2.1
CC1=C(CBr)CC=C1>>C=C1CC(Br)C=C1C  39.6 ± 0.6
C=C(CN)/C(C)=C1/OC1C>>CC1=C(CN)CC(C)C1=O  26.4 ± 0.7
CC1(N=O)NC=NC1=O>>CC1(N=O)O/C1=N/C=N  62.5 ± 0.6